[1,3] hydrogen shift, calculated (electronic energies, gas phase; closed-shell steps only; machine-learned potential)

(barrier; kcal/mol)
O=C([SiH3])/C=C/C(O)CO>>OCC(O)/C=C/C(O)=[SiH2]  54.4 ± 0.7
C=C=NCC(=S)CCC>>C=C=NC/C(S)=C\CC  59.5 ± 0.6
CS(=O)(=O)C(=O)/C=C/C(O)c1cccs1>>C=S(=O)(O)C(=O)/C=C/C(O)c1cccs1  64.9 ± 1.1
CC1=NC=C=CC1>>C=C1CC=C=CN1  65.6 ± 0.5
O=C(S)/C=C/CO>>OCC=C=C(O)S  69.7 ± 0.5
O=C(/C=C/CO)C1CCC1>>OC/C=C/C(O)=C1CCC1  72.1 ± 0.4
O=C(S)/C=C\C(O)F>>OC(S)=C=CC(O)F  72.8 ± 0.6
CC(=O)CC(=O)/C=C/C(O)[SiH3]>>C=C(O)CC(=O)/C=C/C(O)[SiH3]  73.2 ± 0.8
CCC(C)(C)C(O)C(C)=O>>CCC(C)(C)/C(O)=C(/C)O  73.8 ± 0.4
O=C(/C=C/CO)C(F)F>>OC/C=C/C(O)=C(F)F  77.3 ± 0.6